Calculated reactions, lowest barriers found (gas phase, electronic energies; products in contact; closed-shell steps only; from a machine-learned potential)

**N#CCC/C([O-])=C\Oc1ccccc1**
  N#CCC/C(O)=[C-]\Oc1ccccc1   barrier 2.65 ± 0.04 eV   ΔE 1.40 ± 0.04 eV  ([1,3] hydrogen shift)


**N#Cc1ccc(C/C([O-])=C\CCO)cc1**
  N#Cc1ccc(/C=C(\O)[CH-]CCO)cc1   barrier 1.70 ± 0.05 eV   ΔE 0.36 ± 0.05 eV  ([1,3] hydrogen shift)
  N#Cc1ccc(C/C(O)=[C-]\CCO)cc1   barrier 2.56 ± 0.05 eV   ΔE 1.60 ± 0.05 eV  ([1,3] hydrogen shift)


**C=C([O-])CS(C)=O**
  C=C(O)/C=S(/C)[O-]   barrier 1.87 ± 0.02 eV   ΔE 0.59 ± 0.02 eV  ([1,3] hydrogen shift)
  C=C(O)/C=S(\C)[O-]   barrier 1.89 ± 0.02 eV   ΔE 0.75 ± 0.02 eV  ([1,3] hydrogen shift)
  C=C([O-])C[S+]([CH2-])O   barrier 2.18 ± 0.02 eV   ΔE 1.55 ± 0.02 eV  ([1,3] hydrogen shift)
  C=C([O-])[CH-][S+](C)O   barrier 2.49 ± 0.02 eV   ΔE 1.58 ± 0.02 eV  ([1,3] hydrogen shift)
  C=C(CS[O-])OC   barrier 2.50 ± 0.02 eV   ΔE 0.79 ± 0.02 eV  ([1,4] shift of a group)


**C/C([O-])=C/OC(F)(F)F**
  CC=C=O.[O-]C(F)(F)F   barrier 1.85 ± 0.03 eV   ΔE -0.73 ± 0.03 eV
  CC1=COC(F)(F)O1.[F-]   barrier 2.04 ± 0.03 eV   ΔE 1.27 ± 0.03 eV  (loss of fluoride)
  [CH2-]/C(O)=C/OC(F)(F)F   barrier 2.20 ± 0.03 eV   ΔE 1.38 ± 0.03 eV  ([1,3] hydrogen shift)
  C/C(=C/[O-])OC(F)(F)F   barrier 2.43 ± 0.09 eV   ΔE 0.14 ± 0.03 eV  ([1,4] shift of a group)
  C/C(O)=[C-]/OC(F)(F)F   barrier 3.86 ± 0.03 eV   ΔE 1.27 ± 0.03 eV


**C=C([O-])CCF**
  C=C1CCO1.[F-]   barrier 1.31 ± 0.02 eV   ΔE 1.04 ± 0.02 eV  (loss of fluoride)
  C=CC(=C)O.[F-]   barrier 1.99 ± 0.02 eV   ΔE 0.61 ± 0.02 eV  (loss of fluoride)
  C=CC(=C)[O-].F   barrier 2.14 ± 0.02 eV   ΔE -0.62 ± 0.02 eV  (loss of hydrogen fluoride)
  [CH-]=C(O)CCF   barrier 2.69 ± 0.02 eV   ΔE 1.80 ± 0.02 eV  ([1,3] hydrogen shift)
  C=CF.C=[C-]O   barrier 3.27 ± 0.02 eV   ΔE 2.90 ± 0.02 eV


**C/C([O-])=C/C1CO1**
  CC1=CC([O-])CO1   barrier 1.24 ± 0.01 eV   ΔE 0.10 ± 0.01 eV  ([1,5] shift of a group)
  C/C(O)=C/[C-]1CO1   barrier 1.69 ± 0.01 eV   ΔE 1.65 ± 0.01 eV  ([1,4] hydrogen shift)
  [CH2-]O/C=C\C(C)=O   barrier 2.02 ± 0.01 eV   ΔE 1.30 ± 0.02 eV  (ring opening)
  C=C(O)/C=C/C[O-]   barrier 2.18 ± 0.01 eV   ΔE 0.40 ± 0.01 eV


**CC#C/C=C(\[O-])CCC(C)=O**
  C=C([O-])CC/C(O)=C/C#CC   barrier 0.73 ± 0.02 eV   ΔE 0.59 ± 0.02 eV  ([1,6] hydrogen shift)
  CC#C/C=C(\O)C/C=C(\C)[O-]   barrier 0.82 ± 0.02 eV   ΔE 0.68 ± 0.02 eV  ([1,4] hydrogen shift)
  CC(=O)CCc1c[c-]c(C)o1   barrier 1.14 ± 0.02 eV   ΔE 0.68 ± 0.02 eV  (ring closure (ring of 5))
  C=C=[C-]/C=C(\O)CCC(C)=O   barrier 1.90 ± 0.02 eV   ΔE 1.29 ± 0.02 eV  ([1,6] hydrogen shift)
  C[C-]=C=C/C(O)=C\CC(C)=O   barrier 2.33 ± 0.02 eV   ΔE 0.95 ± 0.02 eV  ([1,3] hydrogen shift)
  CC#C/C=C(/CC[C-]=O)OC   barrier 4.60 ± 0.02 eV   ΔE 2.90 ± 0.02 eV  ([1,5] shift of a group)


**C=C([O-])CC#CC**
  C=C1C[C-]=C(C)O1   barrier 0.86 ± 0.01 eV   ΔE 0.59 ± 0.02 eV  (ring closure (ring of 5))
  CC1=[C-]CC(=O)C1   barrier 1.34 ± 0.01 eV   ΔE 0.06 ± 0.02 eV  (ring closure (ring of 5))
  C=C(O)CC#C[CH2-]   barrier 1.46 ± 0.01 eV   ΔE 0.74 ± 0.01 eV  ([1,6] hydrogen shift)
  [CH2-]C#CCC(C)=O   barrier 1.47 ± 0.01 eV   ΔE 0.47 ± 0.01 eV  ([1,6] hydrogen shift)
  C=C(O)C=C=[C-]C   barrier 1.77 ± 0.01 eV   ΔE 0.72 ± 0.01 eV  ([1,3] hydrogen shift)